Computed reactant, transition state and product (electronic energies, gas phase; machine-learned potential, ±2 kJ/mol)

CN(N)C#CCN → C[N+](=N)/[C-]=C/CN ([1,4] hydrogen shift)

Reactant (Å):
C 0.3 -2.0 -1.7
N -0.5 -1.4 -0.6
N -0.9 -2.4 0.3
C -0.1 -0.2 -0.1
C 0.3 0.8 0.4
C 0.7 2.1 1.0
N -0.5 2.9 1.2
H -0.2 -2.8 -2.1
H 1.3 -2.3 -1.3
H 0.5 -1.2 -2.4
H -1.8 -2.1 0.7
H -0.2 -2.4 1.1
H 1.2 1.9 1.9
H 1.4 2.5 0.3
H -0.2 3.9 1.5
H -1.0 3.0 0.3

Transition state (Å), 246 kJ/mol above it:
C 0.3 -2.0 -1.9
N -0.3 -1.1 -0.9
N -0.6 -1.7 0.3
C 0.1 0.1 -0.8
C 0.5 0.4 0.4
C 0.6 1.7 1.3
N -0.8 2.3 1.4
H -0.3 -2.9 -2.1
H 1.3 -2.3 -1.5
H 0.4 -1.4 -2.8
H -1.4 -1.2 0.7
H 0.3 -0.9 0.9
H 0.9 1.4 2.3
H 1.3 2.3 0.8
H -0.7 3.1 2.0
H -1.1 2.5 0.5

Product (Å), at 54 kJ/mol:
C -0.0 -1.8 -1.8
N -0.5 -1.4 -0.5
N -1.3 -2.3 0.1
C -0.3 -0.2 -0.0
C 0.6 0.3 0.8
C 0.7 1.7 1.3
N -0.4 2.5 0.8
H -0.7 -2.6 -2.2
H 1.0 -2.1 -1.7
H -0.1 -0.9 -2.5
H -1.5 -2.0 1.0
H 1.4 -0.4 1.2
H 0.8 1.7 2.4
H 1.7 2.1 0.9
H -0.2 3.5 0.9
H -0.7 2.3 -0.1

Bond lengths, start to saddle to product (Å; atoms in order): N3–H12 1.02, 1.45, 3.44; C5–H12 3.27, 1.41, 1.09


C[C@@]1(C(=O)S)N[C@H]1C[SiH3] → C[C@@]1(C(O)=S)N[C@H]1C[SiH3] ([1,3] hydrogen shift)

Reactant (Å):
C -1.9 0.6 0.7
C -0.9 0.4 -0.4
C -1.6 0.4 -1.8
O -2.7 -0.1 -1.9
S -0.6 1.0 -3.1
N 0.3 1.2 -0.5
C 0.3 -0.3 -0.3
C 0.8 -1.0 1.0
Si 2.7 -0.9 1.2
H -2.5 1.5 0.6
H -1.4 0.6 1.7
H -2.6 -0.3 0.8
H -1.5 0.6 -4.0
H 0.5 1.6 0.5
H 0.7 -0.8 -1.2
H 0.5 -2.0 1.0
H 0.3 -0.5 1.8
H 3.3 -1.5 -0.0
H 3.1 -1.6 2.4
H 3.1 0.5 1.3

Transition state (Å), 138 kJ/mol above it:
C -1.7 -1.2 -0.1
C -0.7 -0.4 -0.8
C -0.4 -0.9 -2.2
O -0.6 -2.1 -2.5
S 0.4 -0.0 -3.5
N -0.6 1.1 -0.7
C 0.5 0.3 -0.1
C 0.7 0.2 1.4
Si 1.6 1.8 2.0
H -1.8 -0.7 0.9
H -2.6 -1.1 -0.6
H -1.4 -2.2 0.0
H -0.1 -1.6 -3.6
H -1.2 1.4 0.1
H 1.4 0.4 -0.7
H -0.2 0.1 1.9
H 1.4 -0.7 1.6
H 2.9 1.9 1.3
H 0.7 2.9 1.8
H 1.9 1.6 3.5

Product (Å), at 24 kJ/mol:
C -1.6 -1.1 -0.1
C -0.6 -0.3 -0.9
C -0.3 -0.8 -2.3
O -0.7 -2.0 -2.4
S 0.4 0.1 -3.4
N -0.6 1.2 -0.7
C 0.5 0.4 -0.1
C 0.8 0.2 1.3
Si 1.6 1.8 2.1
H -1.8 -0.7 0.9
H -2.6 -1.2 -0.6
H -1.3 -2.2 0.0
H -0.4 -2.3 -3.3
H -1.2 1.4 0.1
H 1.4 0.5 -0.7
H -0.2 0.1 1.9
H 1.4 -0.6 1.5
H 2.9 2.0 1.4
H 0.7 2.9 1.9
H 1.8 1.5 3.5

Changing bonds at start, saddle and product (Å; atoms numbered as listed): S5–H13 1.34, 1.65, 2.52; O4–H13 2.51, 1.33, 0.97